Lowest calculated barriers found (gas phase, no zero-point energy; reactants and products apart; closed-shell steps only)

product, barrier, reaction energy (kcal/mol)

C/C(P)=C1\NO1.C1=C2NC12
C[C@](P)([C@H]1NO1)[C@]12C=C1N2	20.8 ± 0.8	-35.1 ± 0.7  (addition)


CN(C)OC(CCO)C(=N)N
C=NC.N=C(N)C(O)CCO	61.7 ± 0.8	-15.9 ± 0.8
C=CC(ON(C)C)C(=N)N.O	72.8 ± 0.8	16.8 ± 0.8  (loss of water)
CN(C)OC(C#N)CCO.N	73.7 ± 0.8	12.6 ± 0.8  (loss of ammonia)
C=CON(C)C.C=O.N=CN	89.2 ± 0.8	47.9 ± 0.8
CN(C)OCCCO.N=C=N	94.0 ± 0.8	26.6 ± 0.8


C=C(O)[BH2-]/[S+]=C/C(O)(S)Cl
O[C@](S)(Cl)[C@@H]1CC(=[OH+])[BH2-]S1	17.4 ± 0.7	-26.8 ± 0.7  (ring closure (ring of 5))
C=C(O)[BH2-][SH+]C1SC1(O)Cl	33.4 ± 0.8	3.0 ± 0.7


CC(S)[S+]1[BH2-]C1(C)F
C[C@H](F)BS[C@H](C)S	24.0 ± 0.6	-20.7 ± 0.6
C=C1[BH2-][S+]1C(C)S.F	66.0 ± 0.6	18.9 ± 0.6  (loss of hydrogen fluoride)
C=C[S+]1[BH2-]C1(C)F.S	72.3 ± 2.1	23.0 ± 0.6  (loss of hydrogen sulfide)


C=C(C)CB1C(C)CN1N
C=C(C)C/[B-](=C/C)[N+](=C)N	52.8 ± 0.7	32.0 ± 0.7  (ring opening)
C=C(C)CBC(C)CN=N	60.4 ± 0.7	32.4 ± 0.7
C=C(C)CB(N=N)C(C)C	64.5 ± 2.1	5.7 ± 0.7


CC1=CC(C)(Br)CC1
Br.C=C1C=C(C)CC1	31.7 ± 0.6	20.6 ± 0.6  (loss of hydrogen bromide)
C.CC1=CCC(Br)=C1	81.9 ± 0.6	22.1 ± 0.6  (loss of methane)
C[C@H]1CC[C@]2(Br)C[C@H]12	89.8 ± 2.1	13.4 ± 0.6


N/C=C1/CC12CN2
N=CC1=C(CN)C1	32.8 ± 0.5	-10.5 ± 0.5
N=C1CC(=CN)C1	44.3 ± 2.1	-38.6 ± 0.5
C=[NH+][C-]1C/C1=C/N	45.6 ± 0.6	20.5 ± 0.5  (ring opening)
C/C(=C/N)C1=NC1	79.4 ± 0.6	-32.2 ± 0.5


CC(O)(C=O)N=O
CC(=O)N(O)C=O	19.0 ± 0.5	-35.6 ± 0.5
C=C(O)C=O.N=O	45.7 ± 0.5	22.2 ± 0.5